Calculated reactions, lowest barriers found (electronic energies, gas phase; reactants and products apart; closed-shell steps only)

C=P.O/C=C\c1ccncc1
→ O[C@H]1C=C2C=CN=C[C@@H]2PC1: reaction energy -65 ± 3 kJ/mol; activation energy 81 ± 3 kJ/mol
→ CPO/C=C\c1ccncc1: reaction energy -148 ± 3 kJ/mol; activation energy 123 ± 3 kJ/mol
→ PCO/C=C\c1ccncc1: reaction energy -57 ± 3 kJ/mol; activation energy 185 ± 3 kJ/mol


C=CC=C.CC(=O)O/C=C\O
→ C=C[C@H](C)[C@H](C=O)OC(C)=O: reaction energy -123 ± 2 kJ/mol; activation energy 141 ± 2 kJ/mol


BO.O/C=C\Br
→ OBC(Br)CO: reaction energy -142 ± 2 kJ/mol; activation energy 67 ± 2 kJ/mol
→ [OH2+][BH2-]O/C=C\Br: reaction energy -12 ± 2 kJ/mol; activation energy 68 ± 2 kJ/mol
→ O[C@H]1[OH+][BH2-][C@H]1Br: reaction energy +47 ± 2 kJ/mol; activation energy 100 ± 2 kJ/mol
→ OBO/C=C\Br.[H][H]: reaction energy -103 ± 2 kJ/mol; activation energy 116 ± 2 kJ/mol
→ OB/C(Br)=C/O.[H][H]: reaction energy -27 ± 2 kJ/mol; activation energy 157 ± 2 kJ/mol
→ OB/C(O)=C/Br.[H][H]: reaction energy -20 ± 2 kJ/mol; activation energy 166 ± 2 kJ/mol
→ BOC(O)CBr: reaction energy -70 ± 2 kJ/mol; activation energy 191 ± 2 kJ/mol


CCSC(Cl)(C=S)CC
→ CC/C(Cl)=C\S.CC=S: reaction energy +84 ± 3 kJ/mol; activation energy 146 ± 3 kJ/mol
→ C/C=C(/C=S)SCC.Cl: reaction energy +49 ± 3 kJ/mol; activation energy 165 ± 3 kJ/mol
→ CCSC(=C=S)CC.Cl: reaction energy +63 ± 3 kJ/mol; activation energy 197 ± 3 kJ/mol
→ C=CC(Cl)(CS)SCC: reaction energy +20 ± 3 kJ/mol; activation energy 251 ± 3 kJ/mol
→ CC[C@]1(Cl)SCC[C@@H]1S: reaction energy -85 ± 3 kJ/mol; activation energy 256 ± 3 kJ/mol
→ C=C.CCC(S)(Cl)C=S: reaction energy +112 ± 3 kJ/mol; activation energy 314 ± 3 kJ/mol


C=CO.O/C=C\C1CC1
→ O=CCC(O)CC1CC1: reaction energy -127 ± 2 kJ/mol; activation energy 122 ± 2 kJ/mol
→ O=CC(CCO)C1CC1: reaction energy -117 ± 2 kJ/mol; activation energy 156 ± 2 kJ/mol
→ C[C@H](O)[C@H](O)C=C1CC1: reaction energy -54 ± 2 kJ/mol; activation energy 191 ± 2 kJ/mol
→ OCCO/C=C\C1CC1: reaction energy -46 ± 2 kJ/mol; activation energy 266 ± 2 kJ/mol


C=P(C)(C)C.NC/C=C/O
→ CP(C)(C)(C)O/C=C/CN: reaction energy -100 ± 3 kJ/mol; activation energy -28 ± 3 kJ/mol


COc1ccc(/C=C\O)cc1.P
→ COc1ccc(CC(O)P)cc1: reaction energy -72 ± 4 kJ/mol; activation energy 205 ± 4 kJ/mol
→ CO[C@@H]1C=C[C@](P)(/C=C\O)C=C1: reaction energy +73 ± 4 kJ/mol; activation energy 234 ± 4 kJ/mol
→ COC1=CC=C(/C=C\O)CC1P: reaction energy +19 ± 4 kJ/mol; activation energy 237 ± 9 kJ/mol
→ COC1=C[C@H](P)[C@@H](/C=C\O)C=C1: reaction energy +50 ± 4 kJ/mol; activation energy 260 ± 9 kJ/mol


CO[C@H](CS)[C@@H](C)ON
→ C/C(=C\CS)ON.CO: reaction energy +59 ± 3 kJ/mol; activation energy 315 ± 3 kJ/mol
→ C=C(OC)C(C)ON.S: reaction energy +64 ± 3 kJ/mol; activation energy 322 ± 3 kJ/mol
→ C=S.COCC(C)ON: reaction energy +117 ± 3 kJ/mol; activation energy 333 ± 3 kJ/mol